Loss of nitrogen: 4 computed examples (electronic energies, gas phase; relative to separate molecules; products apart, ions in contact; closed-shell steps only)

(barrier, reaction energy; eV)
CC(=O)N([N+]#N)C(C)(C)C → CC(=O)[N+](C)=C(C)C.N#N: 0.93 ± 0.03, -3.09 ± 0.03
CC(=N)C(S)(Cl)N=N → C/C(N)=C(\S)Cl.N#N: 0.44 ± 0.02, -2.56 ± 0.02
CP(C)/C=C/[N+](=O)[O-].[N-]=[N+]=N → CP(C)/C=C/N=O.N#N.N=O: 3.95 ± 0.03, -0.32 ± 0.09
C=CC/C=C/[N+](=O)[O-].CN=[N+]=[N-] → C=CC/C=C/N=O.CN=O.N#N: 3.72 ± 0.04, -0.84 ± 0.04